Isomers by computed energy, kcal/mol (electronic energies, gas phase; best shapes found; ±0.6 kcal/mol)

| isomer | energy |
|---|---|
| C=C1CCCOC1=S | 0 |
| C1COC2=C(C1)CS2 | 10 |
| C=COC1SCC1=C | 30 |

| isomer | energy |
|---|---|
| CC/C(N)=C/[Si@H]1CN(C)[C@H]1C | 0 |
| C=C[SiH](/C=C(\N)CC)CNC | 1 |
| CCC(=N)C[Si@H]1CN(C)[C@H]1C | 5 |
| CCC(=N)/C=[SiH]/CN(C)CC | 29 |
| CCC(=N)/C=[SiH]/C(C)N(C)C | 31 |

| isomer | energy |
|---|---|
| C[C@@H](CC=O)[C@@H](F)C(=O)Cl | 0 |
| C[C@@H](/C=C/O)[C@@H](F)C(=O)Cl | 9 |
| C[C@H]1C[C@@H](O)OC(Cl)=C1F | 10 |
| CC(C)/C(F)=C(/Cl)OC=O | 12 |
| CC(CC=O)/C(F)=C(\O)Cl | 15 |
| CC(/C=C/O)/C(F)=C(\O)Cl | 29 |

| isomer | energy |
|---|---|
| CC(=O)O/C=N/N | 0 |
| C=C(O)O/C=N/N | 24 |
| CC(=O)O/[C-]=N/[NH3+] | 48 |

| isomer | energy |
|---|---|
| CCC(Cl)(C=O)CN | 0 |
| C/C=C(\CN)C(O)Cl | 6 |
| C/C=C(/CN)C(O)Cl | 11 |
| CC[C@]1(CN)O[C@H]1Cl | 20 |
| CC/C(CN)=[O+]/[CH-]Cl | 69 |

| isomer | energy |
|---|---|
| CC1SC=CC1=N | 0 |
| C=CSC(C)C#N | 12 |
| CC=C=NCC=S | 40 |
| CC1N=C1CC=S | 47 |

| isomer | energy |
|---|---|
| CC(C)/C=N/N | 0 |
| CC(C)CN=N | 5 |
| CC(C)=CNN | 9 |